Computed reactions, easiest found (gas phase, electronic energies; products apart)

Reactant: NC1CCC1=O
Product: C=C.NC=C=O
Barrier: 199 ± 2 kJ/mol
Reaction energy: +142 ± 2 kJ/mol

Reactant: NC1CCC1=O
Product: C=C=O.C=CN
Barrier: 214 ± 2 kJ/mol
Reaction energy: +89 ± 2 kJ/mol

Reactant: NC1CCC1=O
Product: CCC(=O)C=N
Barrier: 230 ± 9 kJ/mol
Reaction energy: -30 ± 2 kJ/mol

Reactant: NC1CCC1=O
Product: O[C@@]12CC[C@@H]1N2
Barrier: 281 ± 2 kJ/mol
Reaction energy: +103 ± 2 kJ/mol

Reactant: NC1CCC1=O
Product: NC1=C(O)CC1
Barrier: 302 ± 2 kJ/mol
Reaction energy: +49 ± 2 kJ/mol

Reactant: NC1CCC1=O
Product: N.O=C1C=CC1
Barrier: 303 ± 2 kJ/mol
Reaction energy: +77 ± 2 kJ/mol

Reactant: NC1CCC1=O
Product: NCCC=C=O
Barrier: 342 ± 2 kJ/mol
Reaction energy: +14 ± 2 kJ/mol

Reactant: NC1CCC1=O
Product: NC1CC=C1O
Barrier: 343 ± 2 kJ/mol
Reaction energy: +58 ± 2 kJ/mol